Lowest calculated barriers found (gas phase, no zero-point energy; products apart; closed-shell steps only)

**O=NC(SN1CN1)=C(Cl)Cl**

| product | barrier (kJ/mol) | reaction energy (kJ/mol) | kind |
|---|---|---|---|
| C=N.N#SC(N=O)=C(Cl)Cl | 131 ± 3 | 79 ± 3 | retro-[2+1] cycloaddition |
| C1N=N1.O=NC(=S)C(Cl)Cl | 132 ± 3 | 18 ± 9 |  |
| C=[N+]([NH-])SC(N=O)=C(Cl)Cl | 193 ± 3 | 24 ± 3 | ring opening |
| C1=NN1.O=NC(=S)C(Cl)Cl | 205 ± 3 | 104 ± 9 |  |
| N=NCC(Cl)(Cl)C(=S)N=O | 248 ± 9 | -99 ± 9 |  |

---

**C=C[C@@H](NO)[C@@H](C)OC**

| product | barrier (kJ/mol) | reaction energy (kJ/mol) | kind |
|---|---|---|---|
| C=CC(=N)C(C)OC.O | 257 ± 3 | -122 ± 3 | loss of water |
| C/C=C/NO.C=COC | 258 ± 3 | 86 ± 3 |  |
| C/C=C\NO.C=COC | 287 ± 3 | 89 ± 3 |  |
| C=CC(C=C)NO.CO | 304 ± 3 | 86 ± 3 | loss of methanol |
| CO[C@H](C)[C@H]1CCON1 | 311 ± 3 | -43 ± 3 |  |